Computed activation energies (gas phase, no zero-point energy; relative to separate molecules; machine-learned potential, ±0.8 kcal/mol)

reaction, barrier (kcal/mol)
NC12CCN1C2.O=C=C=C=O >> O=C=CC(=O)NC12CCN1C2  34.9